Loss of carbon dioxide: 6 computed examples (electronic energies, gas phase; closed-shell steps only; ±0.6 kcal/mol)

(barrier; kcal/mol)
- C/N=C/CC(=O)O → C=CNC.O=C=O: 19.8
- CO/C=N/CC(=O)O → C=NCOC.O=C=O: 65.9
- O=C(O)/C=N\Cc1ccccc1 → C=NCc1ccccc1.O=C=O: 74.0
- O=C(O)CC/N=C/C1CO1 → CC/N=C/C1CO1.O=C=O: 79.4
- C=NCCC(=O)O → C=NCC.O=C=O: 79.6
- O=C(O)C/C=N/CCC(=O)O → CC/N=C/CC(=O)O.O=C=O: 80.7